Calculated reactions, lowest barriers found (gas phase, electronic energies; products apart; closed-shell steps only)

**O=C(F)CC(=O)c1ccc(Cl)cc1**

| product | barrier (eV) | reaction energy (eV) |
|---|---|---|
| O=C(F)/C=C(\O)c1ccc(Cl)cc1 | 2.46 ± 0.04 | -0.16 ± 0.04 |
| O=C(/C=C(\O)F)c1ccc(Cl)cc1 | 3.04 ± 0.04 | 0.22 ± 0.04 |
| O=C1C=C(F)OC12C=CC(Cl)=CC2 | 3.23 ± 0.04 | 1.67 ± 0.04 |
| Clc1ccccc1.O=C=CC(=O)F | 3.46 ± 0.04 | 1.03 ± 0.04 |
| O=C1C=C(F)OC2CC(Cl)=CC=C12 | 4.78 ± 0.04 | 1.50 ± 0.04 |

---

**O=CC(=O)CC(=O)C(F)F**

| product | barrier (eV) | reaction energy (eV) |
|---|---|---|
| O=C1C=C(C(F)F)OC1O | 1.91 ± 0.03 | -0.16 ± 0.03 |
| O=C(/C=C1\OC1O)C(F)F | 2.24 ± 0.03 | 1.25 ± 0.03 |
| O=C1CC(=C(F)F)OC1O | 2.37 ± 0.03 | 0.51 ± 0.03 |
| O=C/C(O)=C/C(=O)C(F)F | 2.78 ± 0.03 | -0.21 ± 0.03 |
| O=CC(=O)/C=C(/O)C(F)F | 2.79 ± 0.03 | 0.13 ± 0.03 |
| O=C(C[C]O)C(F)F.[C-]#[O+] | 2.80 ± 0.03 | 2.20 ± 0.03 |

---

**O=CCC(=O)[SiH3]**

| product | barrier (eV) | reaction energy (eV) |
|---|---|---|
| C=CO[SiH3].[C-]#[O+] | 0.96 ± 0.02 | -0.77 ± 0.02 |
| O=C1CCO[SiH2]1 | 2.03 ± 0.02 | -1.44 ± 0.02 |
| C=C([SiH3])OC=O | 2.08 ± 0.02 | -0.24 ± 0.02 |
| O=C/C=C(/O)[SiH3] | 2.44 ± 0.02 | -0.15 ± 0.02 |
| O=CCC(O)=[SiH2] | 2.63 ± 0.02 | 1.06 ± 0.02 |
| O=C([SiH3])/C=C\O | 2.65 ± 0.02 | -0.23 ± 0.02 |
| O=C([SiH3])/C=C/O | 2.66 ± 0.02 | 0.15 ± 0.02 |